Loss of isocyanic acid, calculated (electronic energies, gas phase; products apart; closed-shell steps only; machine-learned potential, ±3 kJ/mol)

(barrier, reaction energy; kJ/mol)
N/C=C/C=C/C(N)=O>>C=C/C=C/N.N=C=O  298  86
NC(=O)/C(=C/C1CC1)C1CC1>>C(=C/C1CC1)/C1CC1.N=C=O  316  81
NC(=O)/C=C(\F)C1CC1>>C=C(F)C1CC1.N=C=O  310  71
NC(=O)/C(=C\Br)C1CC1>>Br/C=C/C1CC1.N=C=O  326  62
C=C(C(N)=O)C1CC1>>C=CC1CC1.N=C=O  338  75
NC(=O)/C=C/C1CC1>>C=CC1CC1.N=C=O  315  75